[R][SiH2]Cl with cyclopentadiene (addition): calculated barriers for 6 substituents R (gas phase, no zero-point energy; relative to separate molecules; lowest routes found; ±3 kJ/mol)

R = trifluoromethoxy: C1=CCC=C1.FC(F)(F)O[SiH2]Cl → FC(F)(F)O[SiH](Cl)C1CC=CC1

| R | barrier (kJ/mol) | reaction energy (kJ/mol) |
|---|---|---|
| trifluoromethoxy | 169 | -128 |
| 4-fluorophenyl | 172 | -118 |
| H | 186 | -114 |
| fluoro | 189 | -120 |
| bromo | 190 | -123 |
| methoxycarbonyl | 211 | -119 |